Isomers, calculated energies in kJ/mol (gas phase, electronic energies; best shapes found; from a machine-learned potential, ±3 kJ/mol)

CC(=O)NCNC(=O)C(N)F < CC(=O)NC(F)C(=O)NCN < CC(=O)NC/N=C(/O)C(N)F < C[C@]1(O)NCN=C([C@H](N)F)O1
0, 20, 70, 103